Computed reactions, easiest found (electronic energies, gas phase; products apart)

{"reactant": "CC(C)COC(N)C(=N)F", "reactions_kj_mol": [{"product": "CC(C)COC(N)C#N.F", "barrier": 218, "reaction_energy": 22, "error": 3, "type": "loss of hydrogen fluoride"}, {"product": "CC(C)CO.N=CC(=N)F", "barrier": 242, "reaction_energy": 74, "error": 3}, {"product": "CC(C)C=O.N/C=C(\\N)F", "barrier": 261, "reaction_energy": 76, "error": 3}, {"product": "C=C(C)C.N=C(F)C(N)O", "barrier": 296, "reaction_energy": 55, "error": 3}, {"product": "CC(C)COC(N)/N=C\\F", "barrier": 389, "reaction_energy": 21, "error": 9}]}